Isomers by computed energy, kcal/mol (electronic energies, gas phase; best shapes found; from a machine-learned potential, ±0.6 kcal/mol)

isomer,energy
O/C=N/[SiH]1CCCO1,0
O=CNO[SiH]1CCC1,64
O/C=N/O[SiH]1CCC1,66

---

isomer,energy
C/C(=C/S)N/N=C/CN,0
C/C(=C/S)NN/C=C/N,9
C[C@]1(C=S)NN[C@H]1CN,18
C[C@]1([C-]=S)[NH2+]N[C@H]1CN,70

---

isomer,energy
CC(F)(P)/C(=C\O)CF,0
C/C(F)=C(\CF)C(O)P,5
C[C@H](F)[C@]1(CF)O[C@H]1P,16

---

isomer,energy
NC1CC=C(CF)O1,0
NC/C=C\C(=O)CF,8
N=CC/C=C(\O)CF,10
C=CC(CF)OC=N,13
NC(O)CC=C=CF,29

---

isomer,energy
C[C@H]1C=C[C@]2(CC1)CN2,0
C#CC(CN)CCC=C,28
CC1C=C=C(CN)CC1,31

---

isomer,energy
C[C@H]1CN(CO)C[C@@H]1F,0
CN1COCCC(F)C1,10
C=CC(F)CN(C)CO,20
CN(CO)C/C=C\CF,23

---

isomer,energy
C=C1BOCC1(C)C,0
C[C@]12COB[C@@]1(C)C2,4
C[C@]12C=[O+][BH2-][C@@]1(C)C2,39
CC1=[BH-][O+]=CC(C)C1,43
BOCC1(C)C=C1C,56
CC1=BOCC1(C)C,57

---

isomer,energy
CC1=CCC(=O)C=C1,0
C[C@]12C=CC(=O)[C@H]1C2,13
C=C1C=CC(O)=CC1,14
C=C/C(C)=C\C=C=O,26
CC12C=CC(O)=C1C2,55

---

isomer,energy
O=CN=C=COC=O,0
O=COC=[N+]=C=C[O-],24
C1=NC2=COC(O1)O2,34

---

isomer,energy
C[C@H]1NCCC(=O)[C@@H]1F,0
C=N[C@H](C)[C@@H](F)C(C)=O,15
C=N[C@H](C)[C@@H](F)C(=C)O,22
C/C(=C\F)NCCC=O,23
C=CNCC/C(O)=C\F,32
C[C@@H]1[C@@H](F)[C@@]2(O)CCN12,37
C[C@@H]1[C@@H](F)[C@]2(O)CCN12,38
CC1[NH2+]CCC([O-])=C1F,50